Calculated reactions, lowest barriers found (gas phase, no zero-point energy; reactants and products apart; ±0.03 eV)

reaction, barrier, reaction energy (eV)
CCC(C)(CO)N=C=NC>>C=C(CC)CO.CNC#N  1.95  0.83
CCC(C)(CO)N=C=NC>>CCC1(C)COC(NC)=N1  2.02  -0.93
CCC(C)(CO)N=C=NC>>CCC1(C)CO/C(=N\C)N1  2.48  -0.72
CCC(C)(CO)N=C=NC>>C=O.CC/C(C)=N/C=N\C  2.69  1.05
CCC(C)(CO)N=C=NC>>C/N=C/N=C(\C)CO.C=C  2.77  1.20
CCC(C)(CO)N=C=NC>>C=C(CC)CO.CN=C=N  2.85  0.98
C=C(CC)SO.CNC(N)=C=N>>CCC(C)(SO)C(=N)/C(N)=N\C  0.82  -2.27